Calculated relative energies of isomers, kcal/mol (gas phase, no zero-point energy; best shapes found; from a machine-learned potential, ±0.6 kcal/mol)

isomer,energy
CC(=S)[C@H]1SC[C@H]2CN21,0
CC(=S)[C@H]1[C@H](S)[C@H]2CN12,22
C/C(S)=C/[C@H](S)[C@H]1C=N1,24
C/C([S-])=C1\C(S)C2C[NH+]12,43

isomer,energy
C=C(C)C(N)(F)SON=O,0
C[C@]1(CN=O)OS[C@@]1(N)F,5
C[C@]1(SON=O)C[C@@]1(N)F,9

isomer,energy
C/C=C/COCF,0
C=CCCOCF,1
C[C@H]1C[C@@H]1OCF,6

isomer,energy
C=C1C=CC(N)(F)CC1,0
C=C1CCC(N)=CC1F,7
NC1=C[C@]2(F)C[C@@H]2CC1,16
C=C1CC=C([NH3+])[CH-]C1F,69
N[C@]12CC[C@@]3(C1)[C@@H](F)[C@H]23,72
C=C1CCC([NH3+])=[C-]C1F,76

isomer,energy
C=C(C)C(O)NNC,0
C=C(C)C(NN)OC,6
COC1NNC1(C)C,8
C=C(C)[C-](N[NH3+])OC,72

isomer,energy
CC1(S)CC(=O)C(=N)N1,0
CC1(N)CC(=O)C(=N)S1,4
CC(N)(S)CC(=O)C#N,12
CC(N)(S)/C=C(\O)C#N,15
CC([NH3+])([S-])CC(=O)C#N,32
CC1(N)CC([O-])=C=[NH+]S1,53